Easiest reactions found, calculated (electronic energies, gas phase; reactants and products apart; closed-shell steps only)

CCCC(C#N)[Si](C)(C)C
  C=CC.C[Si](C)(C)C=C=N   barrier 68.2 ± 0.7 kcal/mol; energy change +44.9 ± 0.7 kcal/mol  (loss of propene)
  CCCC(=C=N)[Si](C)(C)C   barrier 88.3 ± 0.7 kcal/mol; energy change +22.5 ± 0.7 kcal/mol
  C=[Si](C)C.CCCCC#N   barrier 91.3 ± 0.7 kcal/mol; energy change +54.5 ± 0.7 kcal/mol
  C=C.CC(C#N)[Si](C)(C)C   barrier 94.1 ± 2.1 kcal/mol; energy change +26.4 ± 0.7 kcal/mol  (loss of ethylene)
  CCCC1[C]NC[Si]1(C)C   barrier 94.4 ± 0.7 kcal/mol; energy change +49.8 ± 0.7 kcal/mol
  C#N.CC/C=C/[Si](C)(C)C   barrier 95.2 ± 0.7 kcal/mol; energy change +32.8 ± 0.7 kcal/mol  (loss of hydrogen cyanide)
  C[C@H]1C[C@H]([Si](C)(C)C)C1=N   barrier 106.0 ± 0.8 kcal/mol; energy change +20.4 ± 0.7 kcal/mol

---

CO[N+](=O)[O-].O
  CO.O=[N+]([O-])O   barrier 47.1 ± 0.4 kcal/mol; energy change +6.0 ± 0.4 kcal/mol
  CO[N+]([O-])(O)O   barrier 56.7 ± 0.4 kcal/mol; energy change +40.3 ± 0.4 kcal/mol  (addition)

---

CNC(CN)[Si](C)(C)CN
  CC[Si@](C)(N)[C@H](CN)NC   barrier 83.4 ± 0.7 kcal/mol; energy change -22.8 ± 0.7 kcal/mol
  C/N=C/[Si](C)(C)CN.CN   barrier 100.5 ± 0.7 kcal/mol; energy change +16.5 ± 0.7 kcal/mol  (loss of methylamine)